[R]c1ccccc1 with hydrogen chloride (addition): computed barriers for 5 substituents R (gas phase, electronic energies; relative to separate molecules; lowest routes found; machine-learned potential, ±0.7 kcal/mol)

R = aminomethyl: Cl.NCc1ccccc1 → NCC1(Cl)C=CCC=C1

barrier, kcal/mol
COc1ccccc1.Cl → COC1(Cl)C=CCC=C1: 34.9
Cl.NCc1ccccc1 → NCC1(Cl)C=CCC=C1: 39.7
Cl.OB(O)c1ccccc1 → OB(O)C1(Cl)C=CCC=C1: 43.2
Cl.FCc1ccccc1 → FCC1(Cl)C=CCC=C1: 44.9
Cl.OCCc1ccccc1 → OCCC1(Cl)C=CCC=C1: 45.2